Computed reactions, easiest found (electronic energies, gas phase; products apart; closed-shell steps only; machine-learned potential, ±0.02 eV)

reactant: C[C@@](O)(OC=O)[C@H](N)O
product: CC(=O)C(N)O.O=CO
barrier: 0.80 eV
reaction energy: 0.41 eV

reactant: C[C@@](O)(OC=O)[C@H](N)O
product: CC(O)(C=O)OC=O.N
barrier: 1.75 eV
reaction energy: 0.67 eV

reactant: C[C@@](O)(OC=O)[C@H](N)O
product: C=C(O)C(N)O.O=CO
barrier: 1.97 eV
reaction energy: 0.98 eV


reactant: CSC1=CNCN(C)C1(C)C
product: C=NC.CSC(C=N)=C(C)C
barrier: 1.86 eV
reaction energy: 1.21 eV

reactant: CSC1=CNCN(C)C1(C)C
product: CSC1=C[N-]C[NH+](C)C1(C)C
barrier: 2.33 eV
reaction energy: 1.26 eV


reactant: CC/C(O)=C\PC
product: CCC(=O)CPC
barrier: 2.44 eV
reaction energy: -0.41 eV

reactant: CC/C(O)=C\PC
product: CCC(O)/C=P\C
barrier: 3.00 eV
reaction energy: 0.32 eV

reactant: CC/C(O)=C\PC
product: CCC(=O)/C=P/C.[H][H]
barrier: 3.15 eV
reaction energy: 1.09 eV

reactant: CC/C(O)=C\PC
product: C.C/C=C(\O)C=P
barrier: 3.22 eV
reaction energy: 0.90 eV

reactant: CC/C(O)=C\PC
product: C.C=C(O)/C=P/C
barrier: 3.43 eV
reaction energy: 0.87 eV

reactant: CC/C(O)=C\PC
product: CCC#CPC.O
barrier: 3.50 eV
reaction energy: 1.14 eV

reactant: CC/C(O)=C\PC
product: CC.CPC=C=O
barrier: 3.84 eV
reaction energy: 0.63 eV


reactant: N#C/C(F)=C\N
product: N=C=C(F)C=N
barrier: 2.37 eV
reaction energy: 1.19 eV


reactant: CC#CCOCN
product: C=C=CC.NC=O
barrier: 2.12 eV
reaction energy: -0.45 eV

reactant: CC#CCOCN
product: C=N.CC#CCO
barrier: 2.58 eV
reaction energy: 0.83 eV


reactant: OC1=C(F)OC(Cl)N1
product: Cl.Oc1ncoc1F
barrier: 0.60 eV
reaction energy: -0.36 eV